Computed reactions, easiest found (gas phase, no zero-point energy; products apart; closed-shell steps only; from a machine-learned potential, ±0.6 kcal/mol)

# CCC(C)(C)OC(C)(C)O

| product | reaction energy (kcal/mol) | barrier (kcal/mol) |
|---|---|---|
| CC(C)=O.CCC(C)(C)O | +4.7 | 42.1 |
| CC(C)(O)O.CC=C(C)C | +10.4 | 61.0 |
| C.CC(C)=O.CCC(C)=O | +11.7 | 68.2 |
| C.CCC(C)(C)OC(C)=O | -8.3 | 76.0 |
| C=C(C)OC(C)(C)O.CC | +18.6 | 112.2 |


# CCN1C(=S)C=NNC1O

| product | reaction energy (kcal/mol) | barrier (kcal/mol) |
|---|---|---|
| CCN(C=O)C(=S)/C=N\N | +7.0 | 45.6 |
| CC/N=C(S)/C=N\NC=O | +11.3 | 47.5 |
| CCn1cnncc1=S.O | +7.2 | 47.6 |
| CCNC(=S)/C=N\NC=O | +3.9 | 55.1 |
| CC/N=C\O.N=NC=C=S | +59.6 | 67.6 |